Calculated reactions, lowest barriers found (electronic energies, gas phase; products apart; machine-learned potential, ±0.5 kcal/mol)

reactant: C=CC(=C)/C=N/N
product: N/N=C/C1=CCC1
barrier: 44.4 kcal/mol
reaction energy: +7.1 kcal/mol

reactant: C=CC(=C)/C=N/N
product: C=CC(=C)C#N.N
barrier: 60.8 kcal/mol
reaction energy: -19.2 kcal/mol

reactant: C=CC(=C)/C=N/N
product: C=C/C(C)=C\N=N
barrier: 82.1 kcal/mol
reaction energy: +0.6 kcal/mol